Calculated reactions, lowest barriers found (gas phase, electronic energies; relative to separate molecules; from a machine-learned potential, ±0.6 kcal/mol)

reaction, barrier, reaction energy (kcal/mol)
C#C/C=C/C=O.C#[N+][O-]>>C#C[C@H]1C=NO[C@@H]1C=O  11.8  -37.3
C#C/C=C/C=O.C#[N+][O-]>>C#C/C=C/C1OC=NO1  14.8  -32.2
C#C/C=C/C=O.C#[N+][O-]>>O=C/C=C/c1cnoc1  16.4  -78.7
C#C/C=C/C=O.C#[N+][O-]>>C#C/C=C/C(=O)/C=N\O  36.5  -32.9